Easiest computed reactions found for O=[N+]([O-])c1ccccc1, by partner (electronic energies, gas phase; reactants and products apart; from a machine-learned potential, ±0.8 kcal/mol)

barrier and reaction energy in kcal/mol
trimethylphosphine → CP1(C)(C)ON(c2ccccc2)O1   18.6   -15.6
diazomethane → O=[N+]([O-])[C@]12C=CC=C[C@H]1CN=N2   21.4   -3.1
methanethiol → CSC1C=CC=C/C1=[N+](\[O-])O   33.4   +14.6
silane → [O-]/[N+](O[SiH3])=C1\C=CC=CC1   42.5   -13.9
ammonia → Nc1ccccc1.O=NO   46.8   -1.6
methanol → COc1ccccc1.O=NO   54.8   -1.5